Loss of water: 14 computed examples (gas phase, no zero-point energy; products apart; closed-shell steps only; from a machine-learned potential)

barrier, reaction energy in eV
- C/C(=C(/O)Br)C(O)F → C/C(=C\F)C(=O)Br.O: 1.32 ± 0.02, -0.01 ± 0.02
- CSC(C)(O)CCF → C=C(CCF)SC.O: 2.95 ± 0.02, 0.67 ± 0.02
- O/C=C/C=N/[C@H]1C[C@@H]1O → O.O/C=C/C=N/C1C=C1: 3.66 ± 0.03, 1.52 ± 0.03
- C=C(C=N)CCO → C=CC(=C)C=N.O: 3.20 ± 0.02, 0.60 ± 0.02
- NCC#CCCCCO → C=CCCC#CCN.O: 3.18 ± 0.03, 0.58 ± 0.03
- C[C@H](O)[C@]1(Br)CN1 → C=CC1(Br)CN1.O: 3.25 ± 0.02, 0.80 ± 0.02
- OCC1=C(O)CCC1O → O.OCC1=C(O)CC=C1: 2.96 ± 0.02, 0.64 ± 0.02
- C[C@H](N=N)[C@@H](O)S → CC(C=S)N=N.O: 1.65 ± 0.02, 0.57 ± 0.02
- C/C(=C/O)C(O)(O)F → C/C(=C/O)C(=O)F.O: 2.03 ± 0.02, -0.18 ± 0.02
- COC(F)C(C)(C)O → C=C(C)C(F)OC.O: 3.19 ± 0.02, 0.81 ± 0.02
- C[C@H]1CN=C1[C@H](C)O → C=CC1=NCC1C.O: 3.04 ± 0.02, 0.56 ± 0.02
- C[C@H]1N[C@@](O)(F)N(S)[C@H]1C → C[C@H]1N=C(F)N(S)[C@H]1C.O: 2.35 ± 0.03, 0.67 ± 0.03
- C/C=C(/C[SiH3])C(C)CO → C=C(C)/C(=C\C)C[SiH3].O: 3.13 ± 0.03, 0.44 ± 0.03
- NCC(N)N(O)C=O → NCC(N)N=C=O.O: 3.40 ± 0.09, -1.40 ± 0.02